Calculated reactions, lowest barriers found (gas phase, no zero-point energy; products apart; closed-shell steps only)

{
 "reactant": "CC(=O)C[C@H]1C[C@H]1/C=C/C(C)C",
 "reactions_kcal_mol": [
  {
   "product": "CC(=O)/C=C\\C/C=C\\CC(C)C",
   "barrier": 33,
   "reaction_energy": -4,
   "error": 1
  },
  {
   "product": "CC(=O)/C=C/CC/C=C/C(C)C",
   "barrier": 70,
   "reaction_energy": -7,
   "error": 2
  }
 ]
}

{
 "reactant": "C=C[C@H]1C[C@@H]1C(F)F",
 "reactions_kcal_mol": [
  {
   "product": "FC(F)C1CC=CC1",
   "barrier": 52,
   "reaction_energy": -24,
   "error": 2,
   "type": "[1,3] shift of a group"
  },
  {
   "product": "C=C(/C=C\\C)C(F)F",
   "barrier": 63,
   "reaction_energy": -7,
   "error": 2
  },
  {
   "product": "C=CC1C/C1=C\\F.F",
   "barrier": 78,
   "reaction_energy": 32,
   "error": 1,
   "type": "loss of hydrogen fluoride"
  }
 ]
}

{
 "reactant": "CC(=O)O/C=C/[C@H]1C[C@@H]1CCO",
 "reactions_kcal_mol": [
  {
   "product": "C=C(/C=C\\COC(C)=O)CCO",
   "barrier": 59,
   "reaction_energy": -6,
   "error": 1
  },
  {
   "product": "CC(=O)OC/C=C\\C=C\\CCO",
   "barrier": 66,
   "reaction_energy": -9,
   "error": 2
  },
  {
   "product": "CC(=O)O/C=C/C(C)/C=C\\CO",
   "barrier": 82,
   "reaction_energy": -4,
   "error": 2
  }
 ]
}

{
 "reactant": "C#C/C=C/[C@H]1C[C@H]1N(C)C",
 "reactions_kcal_mol": [
  {
   "product": "C#CC/C=C\\C=C\\N(C)C",
   "barrier": 52,
   "reaction_energy": -9,
   "error": 2
  },
  {
   "product": "C#C/C=C/C(C)=C\\N(C)C",
   "barrier": 75,
   "reaction_energy": -10,
   "error": 1
  },
  {
   "product": "C=C=C[C@H]1[C@H]2[C@@H]1[C@H]2N(C)C",
   "barrier": 88,
   "reaction_energy": 18,
   "error": 1
  }
 ]
}

{
 "reactant": "C#C[C@H]1C[C@@H]1C=C",
 "reactions_kcal_mol": [
  {
   "product": "C#CC(=C)/C=C\\C",
   "barrier": 68,
   "reaction_energy": -9,
   "error": 2
  },
  {
   "product": "C=C[C@H]1[C@@H]2C(=C)[C@H]12",
   "barrier": 90,
   "reaction_energy": 12,
   "error": 2
  }
 ]
}

{
 "reactant": "C=C[C@H]1C[C@H]1Cc1ccccc1",
 "reactions_kcal_mol": [
  {
   "product": "C=CC(=C)CCc1ccccc1",
   "barrier": 73,
   "reaction_energy": -10,
   "error": 2
  }
 ]
}

{
 "reactant": "C#C[C@H]1C[C@H]1/C=C/c1ccccc1",
 "reactions_kcal_mol": [
  {
   "product": "C1=CCC=CC(c2ccccc2)C=1",
   "barrier": 24,
   "reaction_energy": -4,
   "error": 1,
   "type": "[3,3] sigmatropic shift"
  }
 ]
}

{
 "reactant": "C#CC/C=C\\[C@H]1C[C@@H]1c1cccs1",
 "reactions_kcal_mol": [
  {
   "product": "C#CCC/C=C\\C=C\\c1cccs1",
   "barrier": 51,
   "reaction_energy": -14,
   "error": 2
  },
  {
   "product": "C#CC/C=C\\CC(=C)c1cccs1",
   "barrier": 68,
   "reaction_energy": -8,
   "error": 2
  }
 ]
}